Loss of ammonia, calculated barrier and reaction energy (gas phase, electronic energies; products apart; closed-shell steps only; ±0.6 kcal/mol)

(barrier, reaction energy; kcal/mol)
- CC(=O)C(CN)C(C)(C)N → CC(=O)C(CN)=C(C)C.N: 62.7, 17.1
- CC(N)(C#CN)CF → C=C(C#CN)CF.N: 70.4, 15.5
- NC1COC(F)=N1 → Fc1ncco1.N: 66.3, 9.7
- CN[C@@H](C)[C@@H](C)N → C=CC(C)NC.N: 69.9, 17.7
- C/C=C(\N)C(C)(N)CC → C=C(CC)/C(N)=C/C.N: 71.6, 14.0
- C=C(C)C(CN)NS → C=C(C)C(=C)NS.N: 72.4, 8.5